[1,3] hydrogen shift, calculated (electronic energies, gas phase; closed-shell steps only; from a machine-learned potential, ±0.6 kcal/mol)

(barrier, reaction energy; kcal/mol)
- [BH3-]O/C(C)=[NH+]\CCCl → BOC(C)NCCCl: 17, -15
- CCN(N)/C(S)=C(\C#N)CS → CC[NH+](N)/C([S-])=C(\C#N)CS: 24, 0
- C/C(OCN)=C(\C)C(C)(N)S → C/C(OCN)=C(\C)C(C)([NH3+])[S-]: 27, +12
- CC(N)=C=NC(O)=S → CC(N)=C=NC(=O)S: 29, -3
- CC#CCC(C)(CC)NCS → CC#CCC(C)(CC)[NH2+]C[S-]: 31, +18
- B/C(C(=C)C)=C(\N)O → B/C(C(=C)C)=C(\[NH3+])[O-]: 35, +11
- CC1(C(P)=S)[BH-]2[SH+]C21 → CC1(C(=P)S)[BH-]2[SH+]C21: 39, +3
- CC/C(N)=C(\O)NC → CCC(N)C(=O)NC: 42, -27
- CC(=O)OC(C=[N+](C)C)CN → CC(=O)OC(C=[NH2+])CN(C)C: 44, +13
- C=C(O)NCl → CC(=O)NCl: 48, -21
- NC1=NOC=CN1O → N=C1NOC=CN1O: 51, +7
- C=C(O)C(=C=NC)C(C)C → C=C([O-])C(C#[N+]C)C(C)C: 57, +30
- N[C@@H]1C[C@H]1C(=O)CC(=O)F → N[C@@H]1C[C@H]1/C(O)=C/C(=O)F: 58, +2
- CBCCCC(C)=S → C=C(S)CCCBC: 62, +7
- CC(N)C1=C(Br)C(=S)CCC1 → CC(N)C1=C(Br)C(S)=CCC1: 62, +5
- C=CC(=C)/C(O)=C/CC → C=CC(=C)C(=O)CCC: 62, -9
- C=C(C)N[C@@H]1O[C@@H]1C → CC(C)=N[C@@H]1O[C@@H]1C: 63, -4
- C/C=C(O)/C(CC)=N\SC → C/C=C(O)/C(=C/C)NSC: 63, +5
- CCC(=S)C(C)/C(C)=C(/O)Cl → CCC(=S)[C@@H](C)[C@@H](C)C(=O)Cl: 63, -20
- CC(=N)CPN → C=C(N)CPN: 68, +4
- C=C(O)CC(O)/N=N/S → C=C(O)C/C(O)=N\NS: 69, -2
- N[C@@H]1C[C@H]1C(=O)CC(=O)F → N[C@@H]1C[C@H]1C(=O)/C=C(\O)F: 73, +7
- O=C1CCC([SiH3])C1 → OC1=CCC([SiH3])C1: 76, +12
- CC[C@@]1(F)N=C[C@H](C)C1=O → CCC1(F)N=CC(C)=C1O: 77, +5
- C=C(C)NC(=C)COC → [CH-]=C(COC)[NH2+]C(=C)C: 81, +70